Calculated reaction energies (gas phase, electronic energies; reactants and products apart; closed-shell steps only; from a machine-learned potential, ±3 kJ/mol)

Reactant: NC[C@H]1N[C@@H]1O
Product: NC[CH-]/[NH+]=C/O
Reaction energy: 116 kJ/mol

Reactant: NC[C@H]1N[C@@H]1O
Product: NCC(N)C=O
Reaction energy: -79 kJ/mol

Reactant: NC[C@H]1N[C@@H]1O
Product: NC[CH-]/[NH+]=C\O
Reaction energy: 79 kJ/mol

Reactant: NC[C@H]1N[C@@H]1O
Product: NCC1C=N1.O
Reaction energy: 97 kJ/mol

Reactant: NC[C@H]1N[C@@H]1O
Product: NCCNC=O
Reaction energy: -137 kJ/mol

Reactant: NC[C@H]1N[C@@H]1O
Product: N/C=C\C(N)O
Reaction energy: -78 kJ/mol


Reactant: C=C(C)[C@H](CF)[C@@H](N)OC
Product: CC(C)=CCF.COC=N
Reaction energy: 35 kJ/mol

Reactant: C=C(C)[C@H](CF)[C@@H](N)OC
Product: C=C(C)C(C=N)CF.CO
Reaction energy: 66 kJ/mol

Reactant: C=C(C)[C@H](CF)[C@@H](N)OC
Product: C=C(C)C(=C)C(N)OC.F
Reaction energy: 31 kJ/mol

Reactant: C=C(C)[C@H](CF)[C@@H](N)OC
Product: CC/C(C)=C/CF.NC=O
Reaction energy: -51 kJ/mol

Reactant: C=C(C)[C@H](CF)[C@@H](N)OC
Product: C/C=C(/C)[C@H](CF)[C@@H](N)O
Reaction energy: -57 kJ/mol


Reactant: C=C=C(CN)C(C)(F)CC
Product: C=N.CC#CC(C)(F)CC
Reaction energy: 90 kJ/mol

Reactant: C=C=C(CN)C(C)(F)CC
Product: C=C=C(CN)/C(C)=C/C.F
Reaction energy: 59 kJ/mol

Reactant: C=C=C(CN)C(C)(F)CC
Product: C=C=C(CN)C(=C)CC.F
Reaction energy: 57 kJ/mol

Reactant: C=C=C(CN)C(C)(F)CC
Product: C=C(F)CC.CC#CCN
Reaction energy: 100 kJ/mol


Reactant: CN(C)CC=N.C[C@H](N)[C@H]1OP1
Product: C[C@H](N)[C@@]1([C@H](N)CN(C)C)OP1
Reaction energy: -77 kJ/mol


Reactant: CC1(C)OC=NC(=N)N1CN
Product: C=N.CC1(C)N=C(N)N=CO1
Reaction energy: 64 kJ/mol

Reactant: CC1(C)OC=NC(=N)N1CN
Product: CC1(C)N=C(NCN)N=CO1
Reaction energy: -28 kJ/mol

Reactant: CC1(C)OC=NC(=N)N1CN
Product: C=C(C)O/C=N\C(N)=N\CN
Reaction energy: 101 kJ/mol

Reactant: CC1(C)OC=NC(=N)N1CN
Product: C=N.CC1(C)NC(=N)N=CO1
Reaction energy: 106 kJ/mol


Reactant: CCC/C=C(\C)NC
Product: CCCC/C(C)=N/C
Reaction energy: -13 kJ/mol